[R]c1ccco1 with silane (addition): calculated barriers against R (gas phase, no zero-point energy; relative to separate molecules; closed-shell steps only; lowest routes found; from a machine-learned potential, ±0.7 kcal/mol)

R = 2-oxopropyl: CC(=O)Cc1ccco1.[SiH4] → CC(=O)CC1([SiH3])CC=CO1

barrier, kcal/mol
[SiH4].c1coc(C2CCC2)c1 → [SiH3]C1(C2CCC2)CC=CO1: 61
FC(F)(F)c1ccco1.[SiH4] → FC(F)(F)C1([SiH3])CC=CO1: 59
CC(=O)c1ccco1.[SiH4] → CC(=O)C1([SiH3])CC=CO1: 59
CCc1ccco1.[SiH4] → CCC1([SiH3])CC=CO1: 60
COC(=O)c1ccco1.[SiH4] → COC(=O)C1([SiH3])CC=CO1: 67
CC(=O)Cc1ccco1.[SiH4] → CC(=O)CC1([SiH3])CC=CO1: 62
Brc1ccco1.[SiH4] → [SiH3]C1(Br)CC=CO1: 60